Lowest calculated barriers found (electronic energies, gas phase; products in contact; from a machine-learned potential, ±0.4 kcal/mol)

reaction, barrier, reaction energy (kcal/mol)
CC(=O)OCC(=O)C[O-] -> CC(=O)O/C=C(\[O-])CO | 14.5 | -10.9
CC(=O)OCC(=O)C[O-] -> CC(=O)[O-].O=C1COC1 | 21.7 | -0.3
CC(=O)OCC(=O)C[O-] -> C=C=O.C=O.CC(=O)[O-] | 40.1 | -3.1
CC(=O)OCC(=O)C[O-] -> CC(=O)OC/C([O-])=C\O | 42.2 | 0.5
CC(=O)OCC(=O)C[O-] -> CC1(O)OC=C(C[O-])O1 | 57.0 | 23.1